Loss of hydrogen chloride, calculated barrier and reaction energy (electronic energies, gas phase; products apart; closed-shell steps only; machine-learned potential, ±0.6 kcal/mol)

(barrier, reaction energy; kcal/mol)
C[C@@H](CF)[C@@H](S)Cl>>C/C(=C\S)CF.Cl  47.7  15.4
CC1(Cl)CSC=C=N1>>CC1=CSC=C=N1.Cl  43.7  29.6
CCC(/C=C(/C)C(=O)Cl)CS>>CC/C(=C/C(C)=C=O)CS.Cl  45.5  26.6
C[C@@]1(Cl)OC[C@]12CO2>>C=C1OCC12CO2.Cl  40.1  22.0
N#C[C@@H](N)[C@@H](S)Cl>>Cl.N#CC(N)C=S  52.0  17.4
CCCP(C)Cl>>C=PCCC.Cl  62.1  42.5
O[C@@H]1OCCC[C@H]1Cl>>Cl.OC1C=CCCO1  62.8  19.4
C/C=C(\Cl)C(F)CC>>CC=C=C(F)CC.Cl  74.7  33.3
C/N=C(\F)CC(C)(Cl)/C=C\S>>C/N=C(\F)C/C(C)=C\C=S.Cl  25.4  9.7
CC(Cl)(Cl)[C@@]1(C)C[C@@H]1N>>C/C(Cl)=C(/C)CC=N.Cl  29.6  4.9
C#CC/N=C(\Cl)OC(Br)ON>>C#CC/N=C1\NOC(Br)O1.Cl  37.5  -1.4
CCNC(C)(Cl)C(=O)C(N)=O>>C=C(NCC)C(=O)C(N)=O.Cl  77.7  16.9